Calculated reaction energies (electronic energies, gas phase; reactants and products apart; closed-shell steps only; from a machine-learned potential)

Start: C#CN1NC1C.CN1NC=C1N=O
* C[C@@H]1N=C=C/[N+]([O-])=C2\[C@@H](N1)NN2C, ΔE = -81.8 ± 0.9 kcal/mol

---

Start: ClC1CCC=C=N1
* C=CC#N.C=CCl, ΔE = -13.8 ± 0.5 kcal/mol  (retro-[4+2] cycloaddition)
* C#C/N=C\Cl.C=C, ΔE = 24.8 ± 0.5 kcal/mol  (retro-[4+2] cycloaddition)
* C1=CCC=CN=1.Cl, ΔE = 19.5 ± 0.5 kcal/mol  (loss of hydrogen chloride)
* ClC1=N[C]CCC1, ΔE = 12.3 ± 0.5 kcal/mol  ([1,4] hydrogen shift)

---

Start: C=N[C@@]1(Cl)[C@H](C(C)=O)[C@@H]1C
* C/N=C(Cl)\C(C)=C\C(C)=O, ΔE = -9.7 ± 0.7 kcal/mol
* C=CC(C(C)=O)/C(Cl)=N/C, ΔE = -10.0 ± 0.7 kcal/mol
* C/C=C(C(C)=O)/C(Cl)=N\C, ΔE = -8.7 ± 0.7 kcal/mol
* CC1=C2[C@H](C)[C@@]2(Cl)NCO1, ΔE = 20.5 ± 0.7 kcal/mol

---

Start: CC=C1COC1.NOc1ccco1
* CC(NOc1ccco1)C1COC1, ΔE = -24.7 ± 0.9 kcal/mol  (addition)

---

Start: CC1(N=O)NP1
* CC12[NH+]=[PH]1N2[O-], ΔE = -10.8 ± 0.4 kcal/mol  (ring closure (ring of 3))
* CC1=NOPN1, ΔE = -49.5 ± 0.5 kcal/mol  ([1,3] shift of a group)
* CC1(N[O-])[NH+]=P1, ΔE = 10.8 ± 2.0 kcal/mol  ([1,3] hydrogen shift)
* C/C(N=P)=N/O, ΔE = -15.1 ± 0.5 kcal/mol
* CC1=NO[PH]1=N, ΔE = -24.7 ± 0.5 kcal/mol  ([2,5] sigmatropic shift)
* CC12NP1N2O, ΔE = 5.8 ± 0.5 kcal/mol
* CC(=N)PN=O, ΔE = -1.1 ± 2.0 kcal/mol

---

Start: CCC(=O)C1=CCCO1
* O=C1CCC12CCCO2, ΔE = 6.3 ± 0.4 kcal/mol
* C/C=C\C(=O)C(=O)CC, ΔE = -0.4 ± 0.4 kcal/mol
* C/C=C(\O)C1=CCCO1, ΔE = 8.9 ± 0.4 kcal/mol  ([1,3] hydrogen shift)
* CC/C(O)=C1\C=CCO1, ΔE = 6.9 ± 0.4 kcal/mol
* CC/C(O)=C1/C=CCO1, ΔE = 11.4 ± 0.4 kcal/mol  ([1,5] hydrogen shift)